Calculated reactions (electronic energies, gas phase; relative to separate molecules; closed-shell steps only)

reaction, barrier (kcal/mol)
CC(=O)N(N)C(=O)C1CO1>>CC(=O)N(N)C(=O)CC=O,54.9 ± 2.1
CC(=O)N(N)C(=O)C1CO1>>CC(=O)C(=O)N(N)C(C)=O,61.2 ± 2.2
CC(=O)N(N)C(=O)C1CO1>>C=C([O-])/[N+](N)=C1/OC1CO,70.0 ± 0.7
C/C=C1/[C@@H](O)N1[C@@](C)(N)CO>>C/C=C1\NC1O.CC(=N)CO,58.3 ± 0.8
CCC#CP.O=C(O)OCS>>CC/C=C(\P)OC(=O)OCS,33.7 ± 0.8
CCC#CP.O=C(O)OCS>>CCC(=C=P)C(O)(O)OCS,41.2 ± 0.8
CCC#CP.O=C(O)OCS>>CCC(C#[PH2])OC(=O)OCS,48.3 ± 0.8
C=C/N=C(/F)C(O)CN>>C/C=N\C(F)=C(/O)CN,46.5 ± 0.7
C=C/N=C(/F)C(O)CN>>C/C=N\C(F)C(=O)CN,63.4 ± 0.6
C=C/N=C(/F)C(O)CN>>NC/C=C(F)\N=C/CO,71.5 ± 0.7
C=C(C)C[C@@H]1CC[C@H]1C>>C=CC.C=CCC(=C)C,67.7 ± 2.0
C=C(C)C[C@@H]1CC[C@H]1C>>C=CC(CC)CC(=C)C,78.6 ± 2.0
C=C(C)C[C@@H]1CC[C@H]1C>>C=C(C)CC(=C)C(C)C,81.1 ± 2.0
C[C@@H]1C2=C(O)[C@@H]21.OCBCCCl>>C[C@H]1[C@H]2C(=O)[C@@H]12.OCBCCCl,-1.5 ± 0.8
C/N=C(\Cl)OC.SN1CC1CCl>>CN[C@@](Cl)(OC)SN1C[C@@H]1CCl,29.1 ± 0.9
C/N=C(\Cl)OC.SN1CC1CCl>>C/N=C(\Cl)SN1CC1CCl.CO,53.9 ± 0.8
C/N=C(\Cl)OC.SN1CC1CCl>>CO[C@@H](Cl)N(C)SN1C[C@@H]1CCl,81.2 ± 0.8
BC(=C)N(N=C(C)C)NC>>BC(=C)/N=N/C(C)C.C=N,45.4 ± 0.7
CC(N)C/C(=N\CO)NCl>>CC(N)C/C(=N\Cl)NCO,38.2 ± 0.7
CC(N)C/C(=N\CO)NCl>>C=O.CC(N)CC(=N)NCl,42.9 ± 0.7
CC(N)C/C(=N\CO)NCl>>C=N/C(=C/C(C)N)NCl.O,53.9 ± 0.7
CC(N)C/C(=N\CO)NCl>>CC(N)CN/C(Cl)=N\CO,66.6 ± 0.7
CC(N)C/C(=N\CO)NCl>>C=C(NCl)N(CO)C(C)N,71.9 ± 0.7
C=C(N)CCCl>>C=CC(=C)N.Cl,57.2 ± 0.4
C=C(N)CCCl>>CC(=N)CCCl,63.4 ± 0.4
C=C(N)CCCl>>Cl.N=C1CCC1,65.5 ± 0.4
C=C(N)CCCl>>C=C1CCN1.Cl,67.3 ± 0.4
C=C(N)CCCl>>C[C@@]1(N)C[C@@H]1Cl,71.5 ± 0.4
C=C(N)CCCl>>C=C([NH3+])[CH-]CCl,74.8 ± 0.4
C=NC(=S)N=S.FC1=NC1Cl>>C=NC1=NS[C@@]2(F)[C@H](Cl)N2S1,7.8 ± 2.2
C=NC(=S)N=S.FC1=NC1Cl>>C=NC1=NSC(Cl)N=C(F)S1,12.7 ± 2.1
C=NC(=S)N=S.FC1=NC1Cl>>F[C@@]12CN=C(N=S)SN1[C@H]2Cl,14.9 ± 2.1
N=C1CBC(O)(OP)C1>>N=C1C=C(OP)[BH-]([OH2+])C1,25.4 ± 0.6
N=C1CBC(O)(OP)C1>>NC1=CBC(O)(OP)C1,57.9 ± 0.6